Calculated relative energies of isomers, kJ/mol (gas phase, electronic energies; best shapes found; machine-learned potential, ±3 kJ/mol)

isomer,energy
CC/C(Cl)=C(/Cl)C(Br)C=O,0
CC/C(Cl)=C1/O[C@H](Cl)[C@@H]1Br,58
CC[C@](Cl)(Br)C1=C[C@@H](Cl)O1,90

---

isomer,energy
C/N=C\B1CCO1,0
CCOB1C=NC1,8
C/N=C\[BH-]1CC=[O+]1,129

---

isomer,energy
O=[N+]([O-])C1C=CC=C1,0
[O-][N+]1=C[C@H]2C=C[C@H]2O1,118
O=[N+]([O-])[C@H]1[C@H]2C=C[C@H]21,189

---

isomer,energy
N=NC1CC=C(F)C1,0
NN1[C@H]2C=C(F)C[C@H]21,66
NN1[C@@H]2C=CC[C@@]21F,67
NN1C(F)=C[C@H]2C[C@H]21,69
NN1[C@H]2C=C[C@]1(F)C2,112

---

isomer,energy
CC(=O)NC1=CCC=C1,0
CC(=O)NC1C=CC=C1,24
CC(=O)N/C=C1\C=CC1,120
CC(=O)/N=C/C1C=CC1,154
CC(=O)N[C@@H]1[C@H]2C=C[C@H]21,212
C/C(O)=N\[C@@H]1[C@H]2C=C[C@H]21,254

---

isomer,energy
C[SiH](C)C1=NCSC1,0
C=C(/N=C\S)[SiH](C)C,66
C=N/C(=C\S)[SiH](C)C,78
[C-]#[N+]CSC[SiH](C)C,92
C=NC(C=S)[SiH](C)C,92
C[SiH](C)[C-]1CSC=[NH+]1,133

---

isomer,energy
CSC(=O)/C=C(\O)COC(C)=O,0
CSC(=O)CC(=O)COC(C)=O,9
CS/C(O)=C/C(=O)COC(C)=O,25
CS/C(O)=C/C(O)=C/OC(C)=O,99
CS/C(O)=C/C1=COC(C)(O)O1,126
CSC(O)=C=C1COC(C)(O)O1,221

---

isomer,energy
CSCC(=O)C1C=CC=C1O,0
C#CC/C(O)=C/C(=O)CSC,85
C#CCC(=O)/C=C(\O)CSC,91

---

isomer,energy
CC(Cl)=C=C(C=C(C)C)N=O,0
CC#C/C(C=C(C)C)=N\OCl,111
C=C=C1/C(=N\OCl)C1C(C)C,253

---

isomer,energy
O=C(/C=C\O)CC(F)F,0
O=C/C=C(\O)CC(F)F,2
O=CCC(=O)CC(F)F,25
O/C=C\C(O)=C\C(F)F,62
OC=C=C(O)CC(F)F,149